Calculated reaction path (gas phase, electronic energies; ±0.8 kcal/mol)

CSC(=S)[C@@]1(C)C[C@H](F)C1=S → CS/C(S)=C(\C)CC(F)=C=S

Reactant (Å):
C -1.14 1.78 -2.80
S -0.87 0.20 -2.00
C 0.08 0.64 -0.62
S 0.58 2.16 -0.30
C 0.33 -0.55 0.30
C 0.55 -1.86 -0.43
C 1.30 -0.25 1.48
C 0.10 0.11 2.37
F 0.08 -0.37 3.64
C -0.79 -0.60 1.37
S -2.19 -1.37 1.44
H -1.72 1.56 -3.69
H -1.69 2.44 -2.14
H -0.19 2.24 -3.06
H 1.38 -1.77 -1.14
H 0.79 -2.64 0.29
H -0.34 -2.16 -0.97
H 1.76 -1.17 1.82
H 2.04 0.53 1.33
H -0.10 1.18 2.38

Transition state (Å), 39 kcal/mol above it:
C -0.89 1.78 -2.78
S -0.43 0.18 -2.13
C 0.06 0.51 -0.55
S 0.09 2.08 0.08
C 0.29 -0.64 0.35
C 0.28 -2.00 -0.30
C 1.37 -0.37 1.44
C 0.21 -0.04 2.33
F 0.25 0.18 3.65
C -0.81 -0.51 1.54
S -2.42 -0.84 1.47
H -1.28 1.59 -3.77
H -1.65 2.23 -2.15
H -0.02 2.43 -2.85
H 1.06 -2.10 -1.06
H 0.46 -2.75 0.47
H -0.69 -2.20 -0.74
H 1.90 -1.30 1.68
H 2.09 0.42 1.22
H 0.08 1.47 1.39

Product (Å), at +19 kcal/mol:
C -1.47 1.27 -2.57
S 0.08 0.36 -2.51
C 0.52 0.53 -0.81
S 0.74 2.22 -0.30
C 0.78 -0.53 -0.02
C 0.53 -1.95 -0.42
C 1.33 -0.34 1.37
C 0.24 -0.15 2.37
F 0.64 -0.09 3.66
C -1.05 -0.04 2.10
S -2.56 0.09 1.73
H -1.81 1.22 -3.60
H -2.21 0.81 -1.92
H -1.32 2.31 -2.29
H 1.47 -2.49 -0.52
H -0.05 -2.46 0.36
H -0.02 -2.02 -1.36
H 1.90 -1.23 1.66
H 2.00 0.52 1.41
H 0.24 2.09 0.94

Bond lengths, start to saddle to product (Å; atoms in order): C5-C10 1.55, 1.64, 2.84; C8-H20 1.09, 1.78, 2.66; S4-H20 2.94, 1.45, 1.34